Calculated reactions, lowest barriers found (electronic energies, gas phase; products apart; from a machine-learned potential)

reaction, barrier, reaction energy (kcal/mol)
C=CCCC(CC=O)C1CCC1 >> C[C@@H]1CC[C@@H](C2CCC2)C=CO1  47.2 ± 0.5  -5.6 ± 0.5
C=CCCC(CC=O)C1CCC1 >> C=CCCC=C1CCC1.C=CO  62.2 ± 0.5  +31.4 ± 0.5
C=CCCC(CC=O)C1CCC1 >> C=CCC[C@@H](CC=O)[C@@H](C)C=C  82.5 ± 2.1  -3.3 ± 0.5